Loss of formaldehyde, calculated barrier (electronic energies, gas phase; closed-shell steps only; from a machine-learned potential, ±0.5 kcal/mol)

(barrier; kcal/mol)
CN/C(=C\O)N(C)OC>>C/N=C(/CO)NC.C=O  22.7
O=C=C=CNCO>>C=O.N=CC=C=O  23.3
CCC(C)(C#CF)OC>>C=O.CCC(C)=C=CF  39.2
CB[SiH](CO)C(C)=O>>C=O.CB/[SiH]=C(/C)O  41.9
COC(C)(C)C=N>>C=O.CC(C)=CN  49.9
N#CSSCO>>C=O.N#CSS  51.7
O=C=C=CNCO>>C=O.NC=C=C=O  59.7